Calculated reactions (gas phase, electronic energies; reactants and products apart; closed-shell steps only)

reactant: OCC1=C(P)[CH2:1][CH2:2]1
product: OCC(C(P)=[CH2:1])=[CH2:2]
bonds: broken C1–C2
reaction energy: -6 ± 1 kcal/mol
barrier: 36 ± 1 kcal/mol

reactant: C1CC([PH2:3])=C1[CH2:2][OH:1]
product: C1CC(=[PH:3])C1=[CH2:2].[OH2:1]
bonds: broken O1–C2, P3–H4; formed O1–H4
reaction energy: 8 ± 1 kcal/mol
barrier: 52 ± 1 kcal/mol

reactant: OC[C:1]1=C([PH2:2])CC1
product: OC[CH:1]1CCC1=[PH:2]
bonds: broken P2–H3; formed C1–H3
reaction energy: -2 ± 1 kcal/mol
barrier: 68 ± 1 kcal/mol

reactant: OCC1=[C:1]([PH2:2])[CH2:3]C1
product: OCC(C[CH3:3])=[C:1]=[PH:2]
bonds: broken C1–C3, P2–H4; formed C3–H4
reaction energy: -1 ± 1 kcal/mol
barrier: 77 ± 1 kcal/mol

reactant: PC1=[C:3]([CH2:2][OH:1])CC1
product: PC1=[CH:3]CC1.[O:1]=[CH2:2]
bonds: broken O1–H4, C2–C3; formed C3–H4
reaction energy: 22 ± 1 kcal/mol
barrier: 80 ± 2 kcal/mol

reactant: CCC(C(=C=[CH2:1])OC)=[O:2]
product: CC/C(=C(/C#[CH:1])OC)[OH:2]
bonds: broken C1–H3; formed O2–H3
reaction energy: 10 ± 1 kcal/mol
barrier: 47 ± 1 kcal/mol

reactant: CCC(=O)[C:2](=C=[CH2:1])[O:3][CH3:4]
product: CCC(=O)[C:2]#C[CH3:1].[O:3]=[CH2:4]
bonds: broken C2–O3, C4–H5; formed C1–H5
reaction energy: 10 ± 1 kcal/mol
barrier: 53 ± 1 kcal/mol

reactant: C=[C:1]=C(OC)[C:2](=O)[CH2:3]C
product: C=[C:1](C(OC)=[C:2]=O)[CH2:3]C
bonds: broken C2–C3; formed C1–C3
reaction energy: 0 ± 1 kcal/mol
barrier: 74 ± 1 kcal/mol

reactant: C=C=C(OC)C(=[O:1])[CH2:2]C
product: C=C=C(OC)/C([OH:1])=[CH:2]/C
bonds: broken C2–H3; formed O1–H3
reaction energy: 9 ± 1 kcal/mol
barrier: 75 ± 1 kcal/mol

reactant: NC1=C(O)C[C@H:3]([CH3:4])[C@:2]1(P)N=[CH2:1]
product: NC(=C(\O)C[CH:3]=[CH2:4])/[C:2](P)=N/[CH3:1]
bonds: broken C2–C3, C4–H5; formed C1–H5
reaction energy: 14 ± 1 kcal/mol
barrier: 52 ± 1 kcal/mol

reactant: C[C@@H:4]1[C@:2](P)(N=[CH2:1])C(N)=C(O)[CH2:3]1
product: C/[CH:4]=[CH:3]/C(O)=C(N)\[C:2](P)=N/[CH3:1]
bonds: broken C2–C4, C3–H5; formed C1–H5
reaction energy: 11 ± 1 kcal/mol
barrier: 56 ± 1 kcal/mol

reactant: C[C@H]1C[C:4](O)=C([NH2:3])[C@@]1(P)[N:2]=[CH2:1]
product: C[C@H]1C[C@:4]2(O)C(=[NH:3])[C@@]1(P)[N:2]2[CH3:1]
bonds: broken N3–H5; formed C1–H5, N2–C4
reaction energy: 16 ± 1 kcal/mol
barrier: 60 ± 2 kcal/mol

reactant: C=N[C@@]1(P)C(N)=[C:1]([OH:2])[CH2:3][C@H]1C
product: C=NC(P)(C(N)=[C:1]=[O:2])C(C)[CH3:3]
bonds: broken C1–C3, O2–H4; formed C3–H4
reaction energy: 23 ± 1 kcal/mol
barrier: 90 ± 1 kcal/mol

reactant: C=N[C@:1]1(P)[C@H](C)CC(O)=[C:2]1[NH2:3]
product: C=N[C@H:1](P)[C@H](C)CC(O)=[C:2]=[NH:3]
bonds: broken C1–C2, N3–H4; formed C1–H4
reaction energy: 34 ± 1 kcal/mol
barrier: 109 ± 1 kcal/mol

reactant: S=C=[C:1]1[N:2]2[CH2:3][C:4]12Br
product: S=C=[C:1]=[N:2][C:4](Br)=[CH2:3]
bonds: broken C1–C4, N2–C3
reaction energy: -29 ± 2 kcal/mol
barrier: 20 ± 1 kcal/mol

reactant: S=C=[C:1]1[N:2]2[CH2:3][C:4]12Br
product: S=C=[C:1]=[C:4](Br)[N:2]=[CH2:3]
bonds: broken C1–N2, C3–C4
reaction energy: -36 ± 1 kcal/mol
barrier: 24 ± 2 kcal/mol

reactant: C/C([NH2:3])=[C:4](/C)Cl.C=C=CC[CH:1]=[CH2:2]
product: C=C=CC[CH2:1][CH2:2][C:4](C)(Cl)C(C)=[NH:3]
bonds: broken N3–H5; formed C1–H5, C2–C4
reaction energy: -28 ± 1 kcal/mol
barrier: 29 ± 1 kcal/mol

reactant: CNC1=N[CH:1](C)[NH:2]C=C1
product: CNC(=C/C=[NH:2])/N=[CH:1]/C
bonds: broken C1–N2
reaction energy: 20 ± 1 kcal/mol
barrier: 28 ± 1 kcal/mol

reactant: CC1NC=CC([NH:1]C)=[N:2]1
product: CC1NC=C/C(=[N:1]\C)[NH:2]1
bonds: broken N1–H3; formed N2–H3
reaction energy: 4 ± 1 kcal/mol
barrier: 46 ± 1 kcal/mol

reactant: CNC1=[N:1]C(C)[NH:2]C=C1
product: CNC1=CC=[N:2]C(C)[NH:1]1
bonds: broken N2–H3; formed N1–H3
reaction energy: 3 ± 1 kcal/mol
barrier: 50 ± 1 kcal/mol

reactant: CNC1=N[CH:1](C)N[CH:2]=C1
product: CNC1=C[CH2:2]N[C:1](C)=N1
bonds: broken C1–H3; formed C2–H3
reaction energy: 0 ± 1 kcal/mol
barrier: 57 ± 1 kcal/mol

reactant: N[C:1](/N=N\C[OH:3])=[O:2]
product: N[C:1]1([OH:2])N=NC[O:3]1
bonds: broken O3–H4; formed C1–O3, O2–H4
reaction energy: -5 ± 1 kcal/mol
barrier: 30 ± 1 kcal/mol

reactant: NC(/N=N\[CH2:2]O)=[O:1]
product: N/C(=N/N=[CH:2]/O)[OH:1]
bonds: broken C2–H3; formed O1–H3
reaction energy: -17 ± 1 kcal/mol
barrier: 33 ± 1 kcal/mol

reactant: NC(/N=N\[CH2:2]O)=[O:1]
product: N/C(=N/N=[CH:2]\O)[OH:1]
bonds: broken C2–H3; formed O1–H3
reaction energy: -22 ± 1 kcal/mol
barrier: 36 ± 1 kcal/mol

reactant: O=[C:2]([NH2:1])/[N:3]=N\CO
product: O=[C:2]=[NH:1].OCN=[NH:3]
bonds: broken N1–H4, C2–N3; formed N3–H4
reaction energy: 8 ± 1 kcal/mol
barrier: 44 ± 1 kcal/mol

reactant: CC1(C)C[CH:1]1Cl.O/[C:3](F)=C/[NH2:2]
product: CC1(C)C[C@@:1]1(Cl)[C@:3](O)(F)[CH-][NH3+:2]
bonds: broken C1–H4; formed C1–C3, H4–N2
reaction energy: 25 ± 1 kcal/mol
barrier: 63 ± 1 kcal/mol

reactant: CC1([CH3:1])CC1Cl.N/[CH:2]=[C:3](/O)F
product: C[C@]1([CH2:1][C@@:3](O)(F)[CH2:2]N)C[C@@H]1Cl
bonds: broken C1–H4; formed C1–C3, H4–C2
reaction energy: -29 ± 1 kcal/mol
barrier: 88 ± 1 kcal/mol

reactant: C=C[CH:1]([F:2])[CH:3](C)C
product: C=C[CH:1]=[C:3](C)C.[FH:2]
bonds: broken C1–F2, C3–H4; formed F2–H4
reaction energy: 8 ± 1 kcal/mol
barrier: 62 ± 1 kcal/mol

reactant: C[CH:3]([CH:2](F)C=[CH2:1])[CH3:4]
product: C[CH:3]=[CH2:4].F/[CH:2]=C/[CH3:1]
bonds: broken C2–C3, C4–H5; formed C1–H5
reaction energy: 26 ± 1 kcal/mol
barrier: 62 ± 1 kcal/mol

reactant: C=[CH:1][CH:2](C(C)C)[F:3]
product: C=[C:1]=[CH:2]C(C)C.[FH:3]
bonds: broken C1–H4, C2–F3; formed F3–H4
reaction energy: 24 ± 1 kcal/mol
barrier: 71 ± 1 kcal/mol

reactant: CC(C(F)[CH:2]=[CH2:1])[CH3:3]
product: C[C@H]1C(F)[C@H:2]([CH3:1])[CH2:3]1
bonds: broken C3–H4; formed C1–H4, C2–C3
reaction energy: 1 ± 1 kcal/mol
barrier: 99 ± 1 kcal/mol

reactant: CC(C(F)[CH:2]=[CH2:1])[CH3:3]
product: C[C@@H]1[C@@H](F)[CH2:2][CH2:1][CH2:3]1
bonds: broken C3–H4; formed C1–C3, C2–H4
reaction energy: -16 ± 1 kcal/mol
barrier: 102 ± 1 kcal/mol

reactant: CC(C(F)[CH:2]=[CH2:1])[CH3:3]
product: C[C@H]1[C@@H](F)[CH2:2][CH2:1][CH2:3]1
bonds: broken C3–H4; formed C1–C3, C2–H4
reaction energy: -14 ± 1 kcal/mol
barrier: 106 ± 1 kcal/mol

reactant: C=C1C(=C)[NH:1][C@@H:2]([O:3]C)[C@H]1C
product: C=C1C(=C)[N:1]=[CH:2]C1C.C[OH:3]
bonds: broken N1–H4, C2–O3; formed O3–H4
reaction energy: 16 ± 1 kcal/mol
barrier: 56 ± 1 kcal/mol

reactant: CO[C@@H]1NC(=[CH2:1])C(=[CH2:2])[C@@H]1C
product: CO[C@@H]1NC2=C([C@@H]1C)[CH2:2][CH2:1]2
bonds: formed C1–C2
reaction energy: 28 ± 1 kcal/mol
barrier: 60 ± 1 kcal/mol

reactant: C=C1C(=[CH2:1])[NH:2][C@@H](OC)[C@H]1C
product: C=C1C([CH3:1])=[N:2][C@@H](OC)[C@H]1C
bonds: broken N2–H3; formed C1–H3
reaction energy: -7 ± 1 kcal/mol
barrier: 66 ± 1 kcal/mol

reactant: C=C1[C@H](C)[C@H](O[CH3:3])N[C:2]1=[CH2:1]
product: C=C1[C@H](C)[C@H]2N[C@:2]1([CH3:1])[CH2:3]O2
bonds: broken C3–H4; formed C1–H4, C2–C3
reaction energy: -10 ± 1 kcal/mol
barrier: 74 ± 2 kcal/mol

reactant: C/[CH:1]=C/[CH:2](C)[O:3][SiH2:4]O
product: C[CH2:1]/C=[CH:2]/C.O[SiH:4]=[O:3]
bonds: broken C2–O3, Si4–H5; formed C1–H5
reaction energy: 22 ± 1 kcal/mol
barrier: 50 ± 1 kcal/mol

reactant: CC(O[SiH2][OH:3])/[CH:2]=[CH:1]/C
product: C[C@H]1O[SiH2][O:3][C@@H:2]1[CH2:1]C
bonds: broken O3–H4; formed C1–H4, C2–O3
reaction energy: -5 ± 1 kcal/mol
barrier: 60 ± 1 kcal/mol

reactant: CC(O[SiH2][OH:3])/[CH:2]=[CH:1]/C
product: C[C@H]1O[SiH2][O:3][C@H:2]1[CH2:1]C
bonds: broken O3–H4; formed C1–H4, C2–O3
reaction energy: -3 ± 1 kcal/mol
barrier: 62 ± 1 kcal/mol

reactant: C/C=C/[CH:1]([CH3:2])[O:3][SiH2]O
product: C/C=C/[CH:1]=[CH2:2].O[SiH2][OH:3]
bonds: broken C1–O3, C2–H4; formed O3–H4
reaction energy: 12 ± 1 kcal/mol
barrier: 63 ± 1 kcal/mol

reactant: CC(O[SiH2][OH:3])/[CH:2]=[CH:1]/C
product: C[C@H]1O[SiH2][O:3][C@H:1](C)[CH2:2]1
bonds: broken O3–H4; formed C1–O3, C2–H4
reaction energy: -8 ± 1 kcal/mol
barrier: 63 ± 1 kcal/mol

reactant: CC(O[SiH2][OH:3])/[CH:2]=[CH:1]/C
product: C[C@H]1O[SiH2][O:3][C@@H:1](C)[CH2:2]1
bonds: broken O3–H4; formed C1–O3, C2–H4
reaction energy: -9 ± 1 kcal/mol
barrier: 65 ± 1 kcal/mol

reactant: Br/C(=C/[C:2]1([Br:3])CC=NOC1)[CH3:1]
product: BrC(/C=[C:2]1/CC=NOC1)=[CH2:1].[BrH:3]
bonds: broken C1–H4, C2–Br3; formed Br3–H4
reaction energy: 22 ± 1 kcal/mol
barrier: 40 ± 1 kcal/mol

reactant: C/C(Br)=C\[C:1]1([Br:2])CC=NO[CH2:3]1
product: C/C(Br)=C\[C:1]1=[CH:3]ON=CC1.[BrH:2]
bonds: broken C1–Br2, C3–H4; formed Br2–H4
reaction energy: 13 ± 1 kcal/mol
barrier: 44 ± 1 kcal/mol

reactant: C/C(Br)=C\[C:1]1([Br:2])CON=C[CH2:3]1
product: C/C(Br)=C\[C:1]1=[CH:3]C=NOC1.[BrH:2]
bonds: broken C1–Br2, C3–H4; formed Br2–H4
reaction energy: 14 ± 1 kcal/mol
barrier: 48 ± 1 kcal/mol

reactant: C/C(Br)=C\[C:1]1(Br)[CH2:2]C=N[O:3][CH2:4]1
product: C(N=[O:3])=[CH2:2].C/C(Br)=C\[C:1](Br)=[CH2:4]
bonds: broken C1–C2, O3–C4
reaction energy: 46 ± 2 kcal/mol
barrier: 66 ± 1 kcal/mol

reactant: C/C(Br)=C\C1(Br)CO[N:2]=[CH:1]C1
product: C/C(Br)=C\C1(Br)CO[NH:2][C:1]C1
bonds: broken C1–H3; formed N2–H3
reaction energy: 34 ± 1 kcal/mol
barrier: 78 ± 1 kcal/mol

reactant: C/C(Br)=C\C1(Br)[CH2:1]C=N[O:2][CH2:3]1
product: C/C(Br)=C\C(Br)(/[CH:1]=C\N=[O:2])[CH3:3]
bonds: broken C1–H4, O2–C3; formed C3–H4
reaction energy: 25 ± 2 kcal/mol
barrier: 94 ± 1 kcal/mol